Calculated reactions, lowest barriers found (electronic energies, gas phase; reactants and products apart; closed-shell steps only; from a machine-learned potential)

From CCCC(O)Cl.CS/N=C/CF

| product | reaction energy (kcal/mol) | barrier (kcal/mol) |
|---|---|---|
| CCC[C@H](Cl)O[C@H](CF)NSC | -15.2 ± 0.8 | 47.1 ± 0.8 |

From CCC[C@H]1C[C@H]1CN(C)C

| product | reaction energy (kcal/mol) | barrier (kcal/mol) |
|---|---|---|
| C=C(CCCC)CN(C)C | -8.5 ± 0.7 | 78.6 ± 2.1 |

From CC(=O)OC1=CNC1

| product | reaction energy (kcal/mol) | barrier (kcal/mol) |
|---|---|---|
| C=C(C=N)OC(C)=O | -21.3 ± 0.6 | 30.4 ± 0.6 |
| C=C=O.O=C1CNC1 | +20.5 ± 0.6 | 61.7 ± 0.6 |
| CC(=O)CNC=C=O | -3.4 ± 0.6 | 74.5 ± 0.6 |

From C[C@H]1CC[C@@H](NCC=N)O1

| product | reaction energy (kcal/mol) | barrier (kcal/mol) |
|---|---|---|
| CC(O)CC/C=N/CC=N | +8.4 ± 0.7 | 54.4 ± 0.7 |
| C[C@H]1CC[C@@H]([NH2+]C[C-]=N)O1 | +65.4 ± 0.7 | 66.4 ± 0.7 |
| C=CCCC(O)NCC=N | +13.4 ± 0.7 | 71.0 ± 0.7 |
| CCC(C)O/C=N/CC=N | +4.9 ± 0.7 | 97.4 ± 0.7 |
| C=N.C[C@H]1CC[C@H](C=N)O1 | +22.4 ± 0.7 | 110.9 ± 0.8 |

From CN(N)C(=O)SC1NSC1=O

| product | reaction energy (kcal/mol) | barrier (kcal/mol) |
|---|---|---|
| CN(N)C(=O)S/C=C(\[O-])[S+]=N | +41.6 ± 2.2 | 45.7 ± 2.1 |
| CN(N)C(=O)SC=N.O=C=S | -20.3 ± 0.8 | 52.2 ± 2.2 |
| CN(N)C(=O)NSC(=O)C=S | -1.6 ± 0.8 | 54.9 ± 0.8 |
| C=NC(=O)SC1NSC1=O.N | +1.9 ± 0.8 | 72.0 ± 0.8 |

From CC(C)(O)/C(S)=C\N

| product | reaction energy (kcal/mol) | barrier (kcal/mol) |
|---|---|---|
| CC(C)=C(S)C=N.O | +14.1 ± 0.6 | 37.6 ± 0.6 |